Calculated reactions, lowest barriers found (electronic energies, gas phase; relative to the pair in contact; products in contact; machine-learned potential, ±0.6 kcal/mol)

Reactions of C#CCN=C=O.O=[N+]=O
- O=[N+]([O-])/C=C1/CN1C#[O+]: Ea = 13.5 kcal/mol; ΔE = -12.6 kcal/mol
- C#CCN([O-])C#[O+].N#[O+]: Ea = 27.8 kcal/mol; ΔE = 10.2 kcal/mol